Calculated reactions (gas phase, no zero-point energy; products apart; from a machine-learned potential)

CS/C([NH2:1])=[N:2]\CN>>CSC(=[NH:1])[NH:2]CN
broken N1–H3; formed N2–H3
Ea = 43.8 ± 0.5 kcal/mol, ΔE = -1.5 ± 0.5 kcal/mol

C[S:1]/[C:2](=N\CN)[NH2:3]>>C[SH:1].NCN=[C:2]=[NH:3]
broken S1–C2, N3–H4; formed S1–H4
Ea = 54.5 ± 0.5 kcal/mol, ΔE = 21.4 ± 0.5 kcal/mol

N/C(=N/[CH2:3]N)[S:2][CH3:1]>>NC(/N=[CH:3]/N)=[S:2].[CH4:1]
broken C1–S2, C3–H4; formed C1–H4
Ea = 64.0 ± 0.6 kcal/mol, ΔE = -10.6 ± 0.5 kcal/mol

NC1=[N:1]OC[Si@@:2]2(O)C[C@@H:3]12>>NC1=[CH:3]C[Si:2]2(O)CO[N:1]12
broken Si2–C3; formed N1–Si2
Ea = 33.3 ± 0.6 kcal/mol, ΔE = -19.5 ± 0.6 kcal/mol

NC1=[N:1]OC[Si@@:2]2([OH:3])C[C@@H:4]12>>NC1=[CH:4]C[Si:2](=[O:3])CO[NH:1]1
broken Si2–C4, O3–H5; formed N1–H5
Ea = 42.7 ± 0.7 kcal/mol, ΔE = 8.4 ± 0.6 kcal/mol

O[Si@@]12CO[N:2]=C([NH2:1])[C@@H]1C2>>O[Si@@]12CO[NH:2]C(=[NH:1])[C@@H]1C2
broken N1–H3; formed N2–H3
Ea = 45.4 ± 0.7 kcal/mol, ΔE = 4.8 ± 0.6 kcal/mol

NC1=N[O:1]C[Si@:2]2([OH:3])[C@H]1[CH2:4]2>>NC1=N[O+:1]2C[Si@@:2]2([O-:3])[C@H]1[CH3:4]
broken Si2–C4, O3–H5; formed O1–Si2, C4–H5
Ea = 53.2 ± 0.6 kcal/mol, ΔE = -1.6 ± 0.6 kcal/mol

NC1=[N:1]O[CH2:2][Si@:3]2(O)C[C@H:4]12>>NC1=[CH:4]C[Si:3](O)=[CH:2]O[NH:1]1
broken C2–H5, Si3–C4; formed N1–H5
Ea = 67.3 ± 0.7 kcal/mol, ΔE = 27.5 ± 0.6 kcal/mol

O[Si@:3]12C[O:2]N=C([NH2:1])[C@H:4]1C2>>O[Si:3]12C[O+:2]1[N-]C(=[NH:1])[CH2:4]C2
broken N1–H5, Si3–C4; formed O2–Si3, C4–H5
Ea = 77.4 ± 0.6 kcal/mol, ΔE = 21.2 ± 0.7 kcal/mol

CC(=O)[NH:1]/C(=C\[CH:2]1C[O:3]1)C1CC1>>CC(=O)/[N:1]=C(/C=[CH:2]\C[OH:3])C1CC1
broken N1–H4, C2–O3; formed O3–H4
Ea = 22.3 ± 0.8 kcal/mol, ΔE = -7.2 ± 0.8 kcal/mol

CC(=O)N/C(=C\[CH:1]1[CH2:2][O:3]1)C1CC1>>CC(=O)N/C(=C\[C:1]([CH3:2])=[O:3])C1CC1
broken C1–H4, C2–O3; formed C2–H4
Ea = 68.3 ± 2.2 kcal/mol, ΔE = -36.5 ± 0.8 kcal/mol

O=[C:2]([NH:1]/C(=C\C1CO1)C1CC1)[CH3:3]>>O=[C:2]=[N:1]/C(=C\C1CO1)C1CC1.[CH4:3]
broken N1–H4, C2–C3; formed C3–H4
Ea = 86.7 ± 0.8 kcal/mol, ΔE = 14.2 ± 0.8 kcal/mol

NCC[NH:1][C:2](=O)[Br:3]>>NCC[N:1]=[C:2]=O.[BrH:3]
broken N1–H4, C2–Br3; formed Br3–H4
Ea = 32.7 ± 0.6 kcal/mol, ΔE = 17.3 ± 0.6 kcal/mol

O=[C:2](NCC[NH2:1])[Br:3]>>O=[C:2]1NCC[NH:1]1.[BrH:3]
broken N1–H4, C2–Br3; formed N1–C2, Br3–H4
Ea = 48.5 ± 0.5 kcal/mol, ΔE = 0.2 ± 0.6 kcal/mol

N[CH2:1][CH2:2][NH:3]C(Br)=[O:4]>>BrC(=[NH:3])[OH:4].N[CH:1]=[CH2:2]
broken C1–H5, C2–N3; formed O4–H5
Ea = 66.7 ± 0.5 kcal/mol, ΔE = 34.5 ± 0.5 kcal/mol

NC[CH2:1][NH:2]C(Br)=[O:3]>>NC[CH2:1][O:3]C(Br)=[NH:2]
broken C1–N2; formed C1–O3
Ea = 79.2 ± 0.5 kcal/mol, ΔE = 22.5 ± 0.5 kcal/mol

O=[C:5](Br)[NH:4][CH2:3][CH2:2][NH2:1]>>O=[C:5](Br)[CH2:3][NH2:4].[NH:1]=[CH2:2]
broken N1–H6, C2–C3, N4–C5; formed C3–C5, N4–H6
Ea = 101.9 ± 0.5 kcal/mol, ΔE = 34.2 ± 0.5 kcal/mol